Lowest calculated barriers found (gas phase, electronic energies; products apart; closed-shell steps only; machine-learned potential)

# CC1=C(C(C)(C)O)C(N)ON1

| product | barrier (kJ/mol) | reaction energy (kJ/mol) | kind |
|---|---|---|---|
| CC(=N)C(C(N)=O)C(C)(C)O | 202 ± 9 | -238 ± 3 |  |
| C=C1NOC(N)C1=C(C)C.O | 264 ± 3 | 73 ± 3 | loss of water |
| C=C(C)C1=C(C)NOC1N.O | 280 ± 3 | 59 ± 3 | loss of water |
| C.CC(=O)C1=C(C)NOC1N | 354 ± 3 | 18 ± 3 | loss of methane |